Computed reactions, easiest found (electronic energies, gas phase; relative to separate molecules; ±3 kJ/mol)

Start: N#CCC1=CC(=O)OC1([O-])F

| product | reaction energy (kJ/mol) | barrier (kJ/mol) | kind |
|---|---|---|---|
| N#CCC1(F)C=C([O-])OC1=O | +10 | 40 | [1,2] shift of a group |

* * *

Start: C/C(N)=C(\C)S.Cl/C=C1\C[SiH2]1

| product | reaction energy (kJ/mol) | barrier (kJ/mol) | kind |
|---|---|---|---|
| CC(=S)[C@@](C)(N)[C@@]1(CCl)C[SiH2]1 | -105 | 88 | addition |
| CC(=N)[C@@](C)(S)[C@@]1(CCl)C[SiH2]1 | -117 | 109 | addition |
| C=C(S)[C@@](C)(N)[C@H](Cl)[C@H]1C[SiH2]1 | -95 | 139 | addition |